Computed activation energies (electronic energies, gas phase; relative to the pair in contact; closed-shell steps only; from a machine-learned potential)

CC(OS(C)(=O)=O)[C:1]#N.N#C[CH2-:2]>>CC(OS(C)(=O)=O)[C:1](=[N-])[CH2:2]C#N
formed C1-C2
activation energy 38 ± 4 kJ/mol

CS(=O)(=O)O[CH:1](C)C#N.N#C[CH2-:2]>>CS(=O)(=O)O[C-:1](C)C#N.N#C[CH3:2]
broken C1-H3; formed H3-C2
activation energy 42 ± 4 kJ/mol

CS(=O)(=O)[O:3][CH:2](C#N)[CH3:1].N#C[CH2-:4]>>CS(=O)([O-])=[O:3].N#C[CH3:4].N#C[CH:2]=[CH2:1]
broken C1-H5, C2-O3; formed H5-C4
activation energy 101 ± 4 kJ/mol

CC(C#N)OS(C)(=O)=[O:1].N#C[CH2-:2]>>CC(C#N)OS(C)([O-])[O:1][CH2:2]C#N
formed O1-C2
activation energy 180 ± 9 kJ/mol

CCO[S:1](=O)(=O)[CH3:2].[Br-:3]>>CCO[S:1](=O)[O-].[CH3:2][Br:3]
broken S1-C2; formed C2-Br3
activation energy 131 ± 2 kJ/mol

CS(=O)(=O)[O:2][CH2:1]C.[Br-:3]>>CS(=O)([O-])=[O:2].C[CH2:1][Br:3]
broken C1-O2; formed C1-Br3
activation energy 190 ± 2 kJ/mol

CC[O:1][S:2](C)(=O)=O.[Br-:3]>>CC[O:1][Br:3].C[S:2](=O)[O-]
broken O1-S2; formed O1-Br3
activation energy 298 ± 2 kJ/mol

CS(=O)(=O)[O:2][CH2:1]C.[OH-:3]>>CS(=O)([O-])=[O:2].C[CH2:1][OH:3]
broken C1-O2; formed C1-O3
activation energy 62 ± 2 kJ/mol

CS(=O)(=O)[O:3][CH2:2][CH3:1].[OH-:4]>>CS(=O)([O-])=[O:3].[CH2:1]=[CH2:2].[OH2:4]
broken C1-H5, C2-O3; formed H5-O4
activation energy 71 ± 2 kJ/mol

CCO[S:1](=O)(=O)[CH3:2].[OH-:3]>>CCO[S:1](=O)[O-].[CH3:2][OH:3]
broken S1-C2; formed C2-O3
activation energy 121 ± 2 kJ/mol

CS(=O)(=O)O[CH2:2][CH3:1].[OH-:3]>>CS(=O)(=O)O[CH3:2].[CH3:1][O-:3]
broken C1-C2, O3-H4; formed C1-O3, C2-H4
activation energy 394 ± 3 kJ/mol

C[C:4]#[O+].OB(O)CCOS([CH3:1])(=[O:2])=[O:3]>>C[C:4](=O)[O:3]S(=[O+]CCB(O)O)(=[CH2:1])[OH:2]
broken C1-H5; formed O2-H5, O3-C4
activation energy 306 ± 4 kJ/mol

CS(=O)(=O)[O:2][CH2:1]C.N#C[CH2-:3]>>CS(=O)([O-])=[O:2].C[CH2:1][CH2:3]C#N
broken C1-O2; formed C1-C3
activation energy 37 ± 3 kJ/mol

CCO[S:1](C)(=O)=O.N#C[CH2-:2]>>CCO[S:1](C)(=O)([O-])[CH2:2]C#N
formed S1-C2
activation energy 50 ± 3 kJ/mol

CCO[S:1](=O)(=O)[CH3:2].N#C[CH2-:3]>>CCO[S:1](=O)[O-].N#C[CH2:3][CH3:2]
broken S1-C2; formed C2-C3
activation energy 85 ± 3 kJ/mol

CS(=O)(=O)[O:2][CH:1](C)CC(=O)O.[N-]=[N+]=[N-:3]>>CS(=O)([O-])=[O:2].C[CH:1](CC(=O)O)[N:3]=[N+]=[N-]
broken C1-O2; formed C1-N3
activation energy 65 ± 4 kJ/mol

CS(=O)(=O)[O:2][CH:1](C)[CH2:3]C(=O)O.[N-]=[N+]=[N-:4]>>C/[CH:1]=[CH:3]\C(=O)O.CS(=O)([O-])=[O:2].[N-]=[N+]=[NH:4]
broken C1-O2, C3-H5; formed H5-N4
activation energy 84 ± 4 kJ/mol

CC(CC(=O)O)[O:1][S:2](C)(=O)=O.[N-]=[N+]=[N-:3]>>CC(CC(=O)O)[O-:1].C[S:2](=O)(=O)[N:3]=[N+]=[N-]
broken O1-S2; formed S2-N3
activation energy 219 ± 4 kJ/mol

CC(CCO)O[S:1](=O)(=O)[CH3:2].[Cl-:3]>>CC(CCO)O[S:1](=O)[O-].[CH3:2][Cl:3]
broken S1-C2; formed C2-Cl3
activation energy 114 ± 3 kJ/mol

CCOS(=O)(=O)[CH3:1].O[O-:2]>>CCOS(=O)([O-])=[CH2:1].O[OH:2]
broken C1-H3; formed H3-O2
activation energy 2 ± 3 kJ/mol

CS(=O)(=O)[O:2][CH2:1]C.O[O-:3]>>CS(=O)([O-])=[O:2].C[CH2:1][O:3]O
broken C1-O2; formed C1-O3
activation energy 28 ± 3 kJ/mol

CS(=O)(=O)[O:2][CH2:1]CC(F)(F)F.[Cl-:3]>>CS(=O)([O-])=[O:2].FC(F)(F)C[CH2:1][Cl:3]
broken C1-O2; formed C1-Cl3
activation energy 77 ± 4 kJ/mol

O=[S:1](=O)(OCCC(F)(F)F)[CH3:2].[Cl-:3]>>O=[S:1]([O-])OCCC(F)(F)F.[CH3:2][Cl:3]
broken S1-C2; formed C2-Cl3
activation energy 135 ± 4 kJ/mol

C[S:3](=O)([O:2][CH2:1]CC(F)(F)F)=[O:4].[Cl-]>>C[S:3](=O)[O:4][CH:1](CC(F)(F)F)[OH:2].[Cl-]
broken C1-H5, O2-S3; formed C1-O4, O2-H5
activation energy 259 ± 4 kJ/mol

CS(=O)(=O)O[CH2:2][CH2:1]C(F)(F)F.[Cl-:3]>>CS(=O)(=O)O[CH2:2][Cl:3].FC(F)(F)[CH2-:1]
broken C1-C2; formed C2-Cl3
activation energy 307 ± 4 kJ/mol

CS(=O)(OCCC(F)(F)F)=[O:1].[Cl-:2]>>CS([O-])(OCCC(F)(F)F)[O:1][Cl:2]
formed O1-Cl2
activation energy 347 ± 4 kJ/mol

CS(=O)(=O)O[CH2:2][CH2:1][C:3](F)(F)F.[Cl-]>>CS(=O)(=O)O[CH:2]=[CH2:1].F[CH:3](F)F.[Cl-]
broken C1-C3, C2-H4; formed C3-H4
activation energy 372 ± 4 kJ/mol

CS(=O)C[CH2:1][O:2]S(C)(=O)=O.[NH2-:3]>>CS(=O)([O-])=[O:2].CS(=O)C[CH2:1][NH2:3]
broken C1-O2; formed C1-N3
activation energy 15 ± 3 kJ/mol

CC(N)O[S:1](=O)(=O)[CH3:2].[Br-:3]>>CC(N)O[S:1](=O)[O-].[CH3:2][Br:3]
broken S1-C2; formed C2-Br3
activation energy 123 ± 3 kJ/mol

CC(=O)[O-:2].CCOS(=O)(=O)[CH3:1]>>CC(=O)[OH:2].CCOS(=O)([O-])=[CH2:1]
broken C1-H3; formed H3-O2
activation energy 28 ± 3 kJ/mol

CC(=O)[O-:3].CCO[S:1](=O)(=O)[CH3:2]>>CC(=O)[O:3][CH3:2].CCO[S:1](=O)[O-]
broken S1-C2; formed C2-O3
activation energy 107 ± 3 kJ/mol